Computed reactions, easiest found (gas phase, no zero-point energy; reactants and products apart; closed-shell steps only)

**CC/C(=C\C(C)O)OC(C)=S**
* CC(=O)S.CC=C=CC(C)O, ΔE 1.01 ± 0.03 eV   Ea = 2.35 ± 0.03 eV
* C/C=C1/O[C@H](C)S[C@H]1[C@@H](C)O, ΔE -0.32 ± 0.03 eV   Ea = 2.85 ± 0.09 eV
* C=C=S.CCC(=O)CC(C)O, ΔE 0.67 ± 0.03 eV   Ea = 2.86 ± 0.03 eV
* C/C=C1\O[C@H](C)S[C@H]1[C@H](C)O, ΔE -0.30 ± 0.03 eV   Ea = 2.93 ± 0.03 eV
* C=C/C=C(\CC)OC(C)=S.O, ΔE 0.50 ± 0.03 eV   Ea = 2.95 ± 0.03 eV

* * *

**FC1=CN2CC2(F)C1**
* F[C@@]12C=N[C@@](F)(C1)C2, ΔE -0.06 ± 0.02 eV   Ea = 1.75 ± 0.09 eV
* C=C(F)/C=N\C(=C)F, ΔE 0.04 ± 0.02 eV   Ea = 2.17 ± 0.09 eV
* FC1=CC(F)CN=C1, ΔE -0.87 ± 0.02 eV   Ea = 2.17 ± 0.02 eV
* FC1=CN=CC(F)C1, ΔE -0.79 ± 0.02 eV   Ea = 2.32 ± 0.03 eV
* FC1=CC(F)C=NC1, ΔE -0.83 ± 0.02 eV   Ea = 2.42 ± 0.02 eV
* C=C1CC(F)(F)C=N1, ΔE -1.20 ± 0.02 eV   Ea = 2.52 ± 0.09 eV
* CC1(F)C=C(F)C=N1, ΔE -0.91 ± 0.02 eV   Ea = 4.07 ± 0.03 eV

* * *

**CC1(C(C)(O)ON)CC1**
* C=C(ON)C1(C)CC1.O, ΔE 0.92 ± 0.03 eV   Ea = 2.80 ± 0.03 eV
* CC(=O)ON.CC1CC1, ΔE 0.13 ± 0.03 eV   Ea = 3.18 ± 0.03 eV
* C.CC1(C(=O)ON)CC1, ΔE -0.15 ± 0.03 eV   Ea = 3.50 ± 0.03 eV

* * *

**N=NC1=CC1.NCC(O)CCl**
* NC[C@H](CCl)O[C@@H]1C/C1=N/N, ΔE -1.33 ± 0.03 eV   Ea = 1.94 ± 0.03 eV